Partners for COC(=O)/C=C/NC(C)=O: lowest calculated barriers found (gas phase, electronic energies; reactants and products apart; closed-shell steps only; ±0.9 kcal/mol)

| partner | products | barrier (kcal/mol) | reaction energy (kcal/mol) |
|---|---|---|---|
| formaldehyde oxide | COC(=O)[C@@H]1OOC[C@H]1NC(C)=O | -3.1 | -55.2 |
| ozone | COC(=O)[C@@H]1OOO[C@H]1NC(C)=O | 2.0 | -47.3 |
| phosphaethene | COC1=CC(NC(C)=O)CPO1 | 17.9 | -23.7 |
| hydrogen chloride | COC(O)(Cl)/C=C/NC(C)=O | 20.1 | 10.8 |
| vinyl alcohol | COC(=O)[C@@H](/C=N/C(C)=O)[C@H](C)O | 28.9 | -13.4 |
| hydrogen cyanide | COC(=O)C(C=N)/C=N/C(C)=O | 31.6 | 4.2 |
| hydrogen fluoride | COC(O)(F)/C=C/NC(C)=O | 32.5 | 6.2 |
| imidazole | C1=NC=NC1.COC(=O)/C=C/N=C(/C)O | 40.8 | 31.1 |
| methyl vinyl ether | COCCN(/C=C/C(=O)OC)C(C)=O | 78.2 | -13.0 |